Calculated reaction path (gas phase, electronic energies; from a machine-learned potential, ±0.6 kcal/mol)

CCN([C@H](C)N)[C@H](O)F → CCN(C=O)C(C)N.F (loss of hydrogen fluoride)

Reactant (Å):
C 0.29 -0.32 2.38
C -0.01 0.54 1.17
N 0.38 -0.12 -0.08
C -0.68 -0.46 -1.02
C -1.49 0.72 -1.55
N -1.58 -1.38 -0.34
C 1.57 0.30 -0.66
O 2.58 0.28 0.28
F 1.52 1.64 -1.16
H 0.00 0.20 3.30
H 1.36 -0.54 2.43
H -0.26 -1.25 2.33
H 0.50 1.50 1.24
H -1.08 0.73 1.12
H -0.17 -0.93 -1.87
H -2.02 1.21 -0.74
H -2.22 0.37 -2.28
H -0.83 1.44 -2.03
H -1.10 -2.25 -0.12
H -2.37 -1.60 -0.92
H 1.80 -0.29 -1.55
H 3.32 0.78 -0.09

Transition state (Å), 19.9 kcal/mol above it:
C -0.22 -0.03 2.28
C 0.13 0.85 1.09
N 0.45 0.08 -0.12
C -0.60 -0.48 -0.98
C -1.77 0.47 -1.16
N -1.07 -1.72 -0.39
C 1.68 -0.01 -0.54
O 2.68 0.33 0.25
F 2.40 1.48 -1.69
H -0.43 0.60 3.14
H 0.62 -0.68 2.52
H -1.09 -0.65 2.07
H 1.00 1.46 1.30
H -0.69 1.52 0.85
H -0.12 -0.61 -1.95
H -2.34 0.56 -0.23
H -2.43 0.07 -1.92
H -1.43 1.45 -1.48
H -0.34 -2.43 -0.42
H -1.86 -2.08 -0.91
H 1.86 -0.59 -1.43
H 3.09 0.97 -0.44

Product (Å), at -17.8 kcal/mol:
C 0.28 -0.30 2.32
C -0.19 0.65 1.23
N 0.16 0.17 -0.11
C -0.87 -0.37 -0.99
C -1.89 0.68 -1.39
N -1.54 -1.46 -0.30
C 1.42 0.29 -0.53
O 2.32 0.79 0.13
F 4.41 0.57 -1.32
H 0.03 0.11 3.30
H 1.36 -0.42 2.27
H -0.20 -1.27 2.21
H 0.27 1.63 1.36
H -1.27 0.76 1.27
H -0.34 -0.69 -1.88
H -2.45 1.03 -0.52
H -2.60 0.26 -2.10
H -1.39 1.53 -1.85
H -0.93 -2.26 -0.21
H -2.37 -1.75 -0.80
H 1.60 -0.11 -1.54
H 3.70 0.70 -0.71

Changing bonds at start, saddle and product (Å; atoms numbered as listed): C7–F9 1.43, 2.01, 3.11; O8–H22 0.96, 1.02, 1.62; F9–H22 2.26, 1.51, 0.95